Easiest reactions found, calculated (gas phase, electronic energies; products apart; closed-shell steps only; machine-learned potential)

# C/C(=N/C1=NC1)S/C(C)=C/Br
1. CC(=S)/N=C1/CN1/C(C)=C/Br; Ea = 42.0 ± 2.1 kcal/mol, reaction energy 1.6 ± 0.8 kcal/mol
2. CC(=S)C(Br)/C(C)=N\C1=NC1; Ea = 44.0 ± 0.8 kcal/mol, reaction energy 0.1 ± 0.8 kcal/mol

# CC1C=CC(=S)C1
1. CC1C=CC(S)=C1; Ea = 62.7 ± 0.5 kcal/mol, reaction energy 6.7 ± 0.5 kcal/mol
2. C=C/C=C\C(=C)S; Ea = 67.4 ± 0.5 kcal/mol, reaction energy 24.6 ± 0.5 kcal/mol
3. CC1=CC=C(S)C1; Ea = 70.8 ± 0.5 kcal/mol, reaction energy 3.9 ± 0.5 kcal/mol
4. C=C1SC1/C=C/C; Ea = 72.4 ± 2.1 kcal/mol, reaction energy 29.8 ± 0.5 kcal/mol
5. CC1C=C=C(S)C1; Ea = 73.6 ± 0.5 kcal/mol, reaction energy 64.5 ± 0.5 kcal/mol
6. SC1=C[C@H]2C[C@H]2C1; Ea = 78.0 ± 2.1 kcal/mol, reaction energy 15.8 ± 0.5 kcal/mol
7. CC(C)=CC=C=S; Ea = 93.5 ± 2.1 kcal/mol, reaction energy 21.9 ± 0.5 kcal/mol

# CCC(C)C(=S)S/C(C)=N/C
1. CC/C(C)=C(\[S-])S/C(C)=[NH+]/C; Ea = 26.6 ± 0.8 kcal/mol, reaction energy 7.8 ± 0.8 kcal/mol
2. C/C=C(/S)S/C(C)=N/C.C=C; Ea = 55.2 ± 0.8 kcal/mol, reaction energy 33.8 ± 0.8 kcal/mol

# C#CCOC#C
1. C=C=CC=C=O; Ea = 20.0 ± 0.2 kcal/mol, reaction energy -46.2 ± 0.2 kcal/mol